Calculated reactions (gas phase, electronic energies; relative to separate molecules; closed-shell steps only; machine-learned potential)

CC1=C(F)C1Cl.ClC1[CH-][N+]#CO1
1. CC1=C(F)[C@]1(Cl)[C@H]1N=C[C@@H](Cl)O1; barrier 49 ± 4 kJ/mol

* * *

CNCC(C)S.CPC1=C(Br)C1
1. CPC1([NH+](C)CC(C)S)C[C-]1Br; barrier 93 ± 4 kJ/mol
2. CNC[C@H](C)S[C@@]1(PC)C[C@@H]1Br; barrier 145 ± 9 kJ/mol

* * *

COC1(N)CN1C
1. COC(=N)N(C)C; barrier 187 ± 2 kJ/mol
2. CNCC(=N)OC; barrier 209 ± 2 kJ/mol
3. CN(C)CC(N)=O; barrier 239 ± 2 kJ/mol
4. CN1CC1=N.CO; barrier 251 ± 2 kJ/mol
5. COC1(N)[CH-][NH+]1C; barrier 266 ± 2 kJ/mol
6. CN1C=C1N.CO; barrier 335 ± 2 kJ/mol

* * *

C=CC(OC)O/C=C\Cl
1. CO/C=C/CC(Cl)C=O; barrier 111 ± 3 kJ/mol
2. C/C=C\OC.O=C=CCl; barrier 191 ± 3 kJ/mol
3. C/C=C/O/C=C\Cl.C=O; barrier 206 ± 3 kJ/mol
4. C=C[C@H](OC)[C@@H](Cl)C=O; barrier 227 ± 9 kJ/mol
5. C=C=COC.O=CCCl; barrier 231 ± 3 kJ/mol
6. C=CC=O.CC(Cl)C=O; barrier 333 ± 3 kJ/mol
7. C=C=CO/C=C\Cl.CO; barrier 342 ± 3 kJ/mol

* * *

[BH3-]C(C#[O+])CC=C
1. BC(C=O)CC=C; barrier 37 ± 2 kJ/mol
2. BC1CCCC1=O; barrier 117 ± 2 kJ/mol
3. [BH3-][C@]1(C#[O+])C[C@@H]1C; barrier 279 ± 2 kJ/mol

* * *

C[C@H]1CCS[C@H](C)C1
1. C/C=C/C(C)CCS; barrier 315 ± 9 kJ/mol
2. CCCC(C)CC=S; barrier 329 ± 9 kJ/mol
3. C/C=C\C(C)CCS; barrier 333 ± 9 kJ/mol

* * *

CO[C@H]1CC[C@@H](O)NN1
1. COC(CCC=O)NN; barrier 184 ± 3 kJ/mol
2. CO.OC1CCC=NN1; barrier 243 ± 3 kJ/mol
3. COC1CCC=NN1.O; barrier 248 ± 3 kJ/mol
4. CCC(NNC=O)OC; barrier 345 ± 3 kJ/mol

* * *

C[C@H](O)[C@]1(S)C=CCC1
1. CC(O)C1=CC=CC1.S; barrier 185 ± 3 kJ/mol
2. CC=O.SC1=CCCC1; barrier 218 ± 3 kJ/mol
3. C[C@H](O)[C@@]12CCC[C@@H]1S2; barrier 232 ± 3 kJ/mol
4. C=CO.SC1=CCCC1; barrier 266 ± 3 kJ/mol
5. C[C@@H]1O[C@@H]2CCC[C@@]21S; barrier 297 ± 3 kJ/mol
6. C=CC1(S)C=CCC1.O; barrier 303 ± 3 kJ/mol

* * *

O=CC1(O)CCCCO1
1. O=CC(=O)CCCCO; barrier 199 ± 2 kJ/mol
2. O=C1CCCCO1.[CH]O; barrier 253 ± 2 kJ/mol
3. O=CCCC/C(O)=C\O; barrier 258 ± 2 kJ/mol
4. O=C1CCCCO1.[C-]#[O+].[H][H]; barrier 289 ± 2 kJ/mol
5. O=C/C(O)=C/CCCO; barrier 320 ± 2 kJ/mol
6. C=CCCC(O)(O)C=O; barrier 345 ± 2 kJ/mol
7. O.O=C=C1CCCCO1; barrier 346 ± 2 kJ/mol
8. CCCCOC(=O)C=O; barrier 377 ± 2 kJ/mol

* * *

C=C(S)/C=C/C.NNC(O)C=S
1. C/C=C/C(=S)CSCC(O)NN; barrier 61 ± 4 kJ/mol

* * *

CC1NC12OCO2
1. C=O.CC1NC1=O; barrier 160 ± 2 kJ/mol
2. CCN=C1OCO1; barrier 236 ± 2 kJ/mol
3. C[C@H](N)[C@@]12O[C@H]1O2; barrier 243 ± 2 kJ/mol
4. C=CC1(N)OCO1; barrier 249 ± 2 kJ/mol

* * *

C=NC(=S)SN.CNC(=O)CO
1. C=NC(=S)OCC(=O)NC.NS; barrier 237 ± 4 kJ/mol